Calculated reaction energies (gas phase, no zero-point energy; products apart; ±0.6 kcal/mol)

CN/C(=C(\Cl)[CH:2](C)[OH:3])[OH:1] → CNC(/C(Cl)=[CH:2]\C)=[O:1].[OH2:3] (loss of water): broken O1–H4, C2–O3; formed O3–H4; energy change -7.8 kcal/mol